Calculated reactions, lowest barriers found (gas phase, no zero-point energy; products apart; closed-shell steps only; machine-learned potential)

Reactant: C/C([BH2-]O)=[NH+]/S
Product: CC(BO)NS
Reaction energy: -27.2 ± 0.4 kcal/mol
Barrier: 6.1 ± 0.4 kcal/mol

Reactant: C/C([BH2-]O)=[NH+]/S
Product: C=C([BH2-][OH2+])NS
Reaction energy: +16.1 ± 0.4 kcal/mol
Barrier: 33.5 ± 0.4 kcal/mol

Reactant: C/C([BH2-]O)=[NH+]/S
Product: CC1([NH2+]S)[BH2-]O1
Reaction energy: +31.1 ± 0.4 kcal/mol
Barrier: 47.5 ± 0.4 kcal/mol

Reactant: C/C([BH2-]O)=[NH+]/S
Product: BO.C/C=N/S
Reaction energy: -4.2 ± 0.4 kcal/mol
Barrier: 60.5 ± 0.5 kcal/mol

Reactant: C=C(CNO)[C@@H](C)[C@@](C)(O)S
Product: C=C(CNO)C(C)C(C)=S.O
Reaction energy: +8.4 ± 0.8 kcal/mol
Barrier: 39.8 ± 0.8 kcal/mol

Reactant: C=C(CNO)[C@@H](C)[C@@](C)(O)S
Product: C=C(CNO)C(C)C(C)=O.S
Reaction energy: +5.7 ± 0.8 kcal/mol
Barrier: 45.2 ± 0.8 kcal/mol

Reactant: C=C(CNO)[C@@H](C)[C@@](C)(O)S
Product: C=C(CNO)/C(C)=C(/C)O.S
Reaction energy: +9.6 ± 0.8 kcal/mol
Barrier: 57.8 ± 0.8 kcal/mol

Reactant: C=C(CNO)[C@@H](C)[C@@](C)(O)S
Product: C=C(C=N)[C@@H](C)[C@@](C)(O)S.O
Reaction energy: -26.5 ± 0.8 kcal/mol
Barrier: 58.4 ± 0.8 kcal/mol

Reactant: C=C(CNO)[C@@H](C)[C@@](C)(O)S
Product: C=C(CC)CNO.CC(O)=S
Reaction energy: +5.3 ± 0.8 kcal/mol
Barrier: 70.3 ± 0.8 kcal/mol

Reactant: C=C(CNO)[C@@H](C)[C@@](C)(O)S
Product: C=C(CC)CNO.CC(=O)S
Reaction energy: +3.4 ± 0.8 kcal/mol
Barrier: 83.7 ± 0.8 kcal/mol

Reactant: C=C(CNO)[C@@H](C)[C@@](C)(O)S
Product: C=C(C)[C@@H](C)[C@@](C)(O)S.N=O
Reaction energy: +25.6 ± 2.1 kcal/mol
Barrier: 104.8 ± 0.8 kcal/mol

Reactant: C=N/N=C\CO
Product: OCC1CN=N1
Reaction energy: +8.4 ± 0.4 kcal/mol
Barrier: 47.0 ± 0.4 kcal/mol

Reactant: C=N/N=C\CO
Product: C=C/N=N\CO
Reaction energy: +12.0 ± 0.4 kcal/mol
Barrier: 56.5 ± 0.4 kcal/mol

Reactant: C=N/N=C\CO
Product: C1=NNCOC1
Reaction energy: -7.3 ± 0.4 kcal/mol
Barrier: 60.2 ± 0.5 kcal/mol

Reactant: C=N/N=C\CO
Product: C/N=N/C=C/O
Reaction energy: -0.1 ± 0.4 kcal/mol
Barrier: 62.5 ± 0.6 kcal/mol

Reactant: CCC/C(CO)=C(/C)N
Product: C=C(N)C(=C)CCC.O
Reaction energy: +9.7 ± 0.6 kcal/mol
Barrier: 57.0 ± 0.7 kcal/mol

Reactant: CCC/C(CO)=C(/C)N
Product: C=O.CCC/C=C(/C)N
Reaction energy: +19.0 ± 0.6 kcal/mol
Barrier: 61.9 ± 0.6 kcal/mol

Reactant: CCC/C(CO)=C(/C)N
Product: CCCC(CO)C(C)=N
Reaction energy: -2.9 ± 0.6 kcal/mol
Barrier: 67.8 ± 0.6 kcal/mol

Reactant: CCC/C(CO)=C(/C)N
Product: C=C(CO)C(C)=N.CC
Reaction energy: +14.8 ± 0.6 kcal/mol
Barrier: 71.7 ± 0.6 kcal/mol

Reactant: CCC/C(CO)=C(/C)N
Product: CCC[C@@]1([C@H](C)N)CO1
Reaction energy: +13.8 ± 0.6 kcal/mol
Barrier: 75.2 ± 0.6 kcal/mol

Reactant: CCC/C(CO)=C(/C)N
Product: [CH2-]/C([NH3+])=C(\CO)CCC
Reaction energy: +63.0 ± 0.6 kcal/mol
Barrier: 77.6 ± 0.6 kcal/mol

Reactant: C[Si]1(ON)CCCC1=O
Product: C[Si]1(N)CCCC(=O)O1
Reaction energy: -84.2 ± 0.6 kcal/mol
Barrier: 37.0 ± 2.1 kcal/mol

Reactant: C[Si]1(ON)CCCC1=O
Product: C[Si@@]12CCC[C@]1(O)ON2
Reaction energy: +27.9 ± 0.6 kcal/mol
Barrier: 54.9 ± 0.7 kcal/mol

Reactant: C[Si]1(ON)CCCC1=O
Product: C[Si]1(ON)CCC=C1O
Reaction energy: +1.7 ± 0.6 kcal/mol
Barrier: 70.4 ± 0.6 kcal/mol

Reactant: C[Si]1(ON)CCCC1=O
Product: CCC[Si]1(C)NO1.[C-]#[O+]
Reaction energy: +14.2 ± 0.6 kcal/mol
Barrier: 80.4 ± 0.6 kcal/mol

Reactant: C[Si]1(ON)CCCC1=O
Product: C[SiH]1CCCC1=O.N=O
Reaction energy: +63.4 ± 0.6 kcal/mol
Barrier: 82.4 ± 0.7 kcal/mol

Reactant: C[Si]1(ON)CCCC1=O
Product: C[Si@@]1(ON)[C@@H]2CC[C@@]21O
Reaction energy: +48.3 ± 0.6 kcal/mol
Barrier: 91.0 ± 2.1 kcal/mol

Reactant: CCC(CCl)OC/N=C\O
Product: C=NC=O.CCC(O)CCl
Reaction energy: +15.6 ± 0.7 kcal/mol
Barrier: 24.7 ± 0.7 kcal/mol

Reactant: CC(=O)O/C=C(\[O-])CC=O
Product: CC(=O)OC1O[CH-]CC1=O
Reaction energy: +40.5 ± 0.5 kcal/mol
Barrier: 57.2 ± 0.6 kcal/mol

Reactant: CC(=O)O/C=C(\[O-])CC=O
Product: CC(=O)O[C@@H]1C[C@@H]([O-])C1=O
Reaction energy: +23.1 ± 0.4 kcal/mol
Barrier: 60.9 ± 0.4 kcal/mol

Reactant: CC(=O)O/C=C(\[O-])CC=O
Product: CC(=O)O/C=C([O-])/C=C/O
Reaction energy: +11.1 ± 0.4 kcal/mol
Barrier: 71.2 ± 0.4 kcal/mol

Reactant: CC(=O)O/C=C(\[O-])CC=O
Product: CC(=O)O/C=C(\[O-])C[C]O
Reaction energy: +56.8 ± 0.5 kcal/mol
Barrier: 86.8 ± 0.4 kcal/mol

Reactant: C=C(Cl)C(C)N=N
Product: C/C=C(/C)Cl.N#N
Reaction energy: -56.7 ± 0.5 kcal/mol
Barrier: 11.6 ± 0.5 kcal/mol

Reactant: C=C(Cl)C(C)N=N
Product: C=C(Cl)[C-](C)[NH+]=N
Reaction energy: +7.7 ± 0.5 kcal/mol
Barrier: 58.0 ± 0.5 kcal/mol

Reactant: C=C(Cl)C(C)N=N
Product: CC1=NNCC1Cl
Reaction energy: -22.7 ± 0.5 kcal/mol
Barrier: 65.7 ± 0.5 kcal/mol

Reactant: C=C(Cl)C(C)N=N
Product: C=C(Cl)CC.N#N
Reaction energy: -54.1 ± 0.5 kcal/mol
Barrier: 65.7 ± 0.5 kcal/mol

Reactant: C=C(Cl)C(C)N=N
Product: C[C@@H]1N2NC[C@@]12Cl
Reaction energy: +21.7 ± 0.5 kcal/mol
Barrier: 66.1 ± 0.5 kcal/mol

Reactant: C=C(Cl)C(C)N=N
Product: C=C(Cl)/C(C)=N\N
Reaction energy: -7.0 ± 0.5 kcal/mol
Barrier: 66.2 ± 0.5 kcal/mol